[R]CCS(C)=O: calculated barriers for 6 substituents R (gas phase, no zero-point energy; products apart; lowest routes found; from a machine-learned potential, ±0.5 kcal/mol)

R = fluoro: CS(=O)CCF → C=CF.CSO

| R | barrier (kcal/mol) | reaction energy (kcal/mol) |
|---|---|---|
| carboxymethyl | 38.7 | 21.8 |
| methylsulfinyl | 36.4 | 21.6 |
| H | 37.8 | 22.6 |
| cyano | 30.5 | 19.4 |
| fluoro | 40.3 | 19.2 |
| 2-thienyl | 36.0 | 17.1 |